Easiest reactions found, calculated (gas phase, no zero-point energy; products apart; machine-learned potential, ±0.6 kcal/mol)

Start: CN[C@H]1C[C@@H](Cl)C(=O)O1
- C/N=C/CC(Cl)C(=O)O: barrier 27.7 kcal/mol, energy change 4.7 kcal/mol
- CN/C=C/C(Cl)C(=O)O: barrier 47.3 kcal/mol, energy change 8.2 kcal/mol
- CNC1C=CC(=O)O1.Cl: barrier 67.7 kcal/mol, energy change 12.8 kcal/mol  (loss of hydrogen chloride)
- CNC(=O)CC(Cl)C=O: barrier 68.5 kcal/mol, energy change 1.4 kcal/mol
- CNC1CC(Cl)=C(O)O1: barrier 77.8 kcal/mol, energy change 22.6 kcal/mol  ([1,3] hydrogen shift)